Partners for C=C/C=C/C=C: lowest computed barriers found (gas phase, electronic energies; relative to separate molecules; ±0.03 eV)

| partner | products | barrier (eV) | reaction energy (eV) |
|---|---|---|---|
| boron trifluoride | C=C/C=C/C(F)CB(F)F | 1.47 | 0.88 |
| nitrone | C=C[C@@H]1CN(C)O[C@H]1C=C | 0.71 | -0.99 |
| methylamine | C=CC(/C=C\C)NC | 1.67 | -0.43 |
| ozone | C=C/C=C/C1COOO1 | 0.14 | -2.24 |
| hydrogen bromide | C=C/C=C/C(C)Br | 1.15 | -0.81 |